Loss of ketene, calculated reaction energy and barrier (electronic energies, gas phase; products apart; closed-shell steps only; from a machine-learned potential, ±0.03 eV)

reaction energy, barrier in eV
C=C(O)C(N)C#CSS → C=C=O.NC=C=CSS: 0.62, 2.29
C#C[C@H](C(C)=O)[C@H](C)F → C=C=CC(C)F.C=C=O: 1.14, 2.98
CCC(N)(C#N)C(C)=O → C=C=O.CCC(N)=C=N: 2.40, 3.29
CC(=O)N(C)C#CO → C=C=O.CNC#CO: 1.80, 3.31